Easiest reactions found, calculated (gas phase, electronic energies; relative to separate molecules)

C=P.FCCN=C=S
- C=[PH]1S/C1=N/CCF: barrier 21.3 ± 0.6 kcal/mol, ΔE = 17.2 ± 0.6 kcal/mol  ([2+1] cycloaddition)
- FC/C=N/C(=S)CP: barrier 31.3 ± 0.6 kcal/mol, ΔE = -11.8 ± 0.6 kcal/mol  (addition)
- FCCN1PCC1=S: barrier 31.7 ± 0.6 kcal/mol, ΔE = -30.1 ± 0.6 kcal/mol  ([2+2] cycloaddition)
- FCC/N=C1/CPS1: barrier 37.6 ± 0.6 kcal/mol, ΔE = -30.2 ± 0.6 kcal/mol  ([2+2] cycloaddition)
- N#CSCPCCF: barrier 62.0 ± 2.1 kcal/mol, ΔE = -24.0 ± 0.6 kcal/mol
C=P.S=C=NCc1ccco1
- S=C=NC[C@]12C=C[C@H](O1)PC2: barrier 8.8 ± 0.8 kcal/mol, ΔE = -22.2 ± 0.8 kcal/mol  ([4+2] cycloaddition)
- CPC(=S)/N=C\c1ccco1: barrier 28.5 ± 0.8 kcal/mol, ΔE = -20.3 ± 0.8 kcal/mol  (addition)
- C=PC1CC=C(CN=C=S)O1: barrier 34.5 ± 0.8 kcal/mol, ΔE = -9.0 ± 0.8 kcal/mol  (addition)
- C=P[C@H]1C=C[C@H](CN=C=S)O1: barrier 36.0 ± 0.8 kcal/mol, ΔE = -8.7 ± 0.8 kcal/mol  (addition)
- C=PC1(CN=C=S)C=CCO1: barrier 38.5 ± 0.8 kcal/mol, ΔE = -8.8 ± 0.8 kcal/mol  (addition)
- C=PS/C=N/Cc1ccco1: barrier 39.4 ± 0.8 kcal/mol, ΔE = -17.8 ± 0.8 kcal/mol  (addition)
- CPc1ccoc1CN=C=S: barrier 63.8 ± 0.8 kcal/mol, ΔE = -32.0 ± 0.8 kcal/mol  (addition)
C=P.COC(=O)CN=C=S
- COC(=O)/C=N\C(=S)PC: barrier 25.7 ± 0.7 kcal/mol, ΔE = -14.4 ± 0.7 kcal/mol  (addition)
- C=PN(C=S)CC(=O)OC: barrier 40.2 ± 0.7 kcal/mol, ΔE = -24.7 ± 0.7 kcal/mol  (addition)
- C=P/C(S)=N\CC(=O)OC: barrier 56.9 ± 0.7 kcal/mol, ΔE = -5.2 ± 0.7 kcal/mol  (addition)